Loss of hydrogen chloride, calculated (gas phase, no zero-point energy; products apart; closed-shell steps only; from a machine-learned potential)

barrier, reaction energy in kcal/mol
C=C(C)CCC(N)Cl → C=C(C)CCC=N.Cl: 29.6 ± 0.6, 19.3 ± 0.6
COC(Cl)CCC(C)C → CO/C=C\CC(C)C.Cl: 39.6 ± 0.6, 21.1 ± 0.6
CCC(Cl)c1ccc(C)cc1 → C/C=C/c1ccc(C)cc1.Cl: 50.2 ± 0.8, 16.1 ± 0.8
NCC(Cl)/C(O)=C\F → Cl.OC1=CCNC1F: 51.5 ± 0.6, 0.8 ± 0.6
C=CC(Cl)CCC → C=C/C=C/CC.Cl: 52.1 ± 0.5, 14.6 ± 0.5
C#CCC(C)(P)Cl → C#C/C=C(\C)P.Cl: 53.0 ± 0.5, 14.2 ± 0.5
CCC(Cl)c1ccc(C(F)(F)F)cc1 → C/C=C/c1ccc(C(F)(F)F)cc1.Cl: 53.7 ± 1.0, 15.4 ± 1.0
CCC(Cl)CCO → C/C=C/CCO.Cl: 56.4 ± 0.5, 19.1 ± 0.5
CCC(Cl)C=O → C/C=C/C=O.Cl: 59.8 ± 0.4, 13.0 ± 0.4
CCC(Cl)CCl → CC/C=C/Cl.Cl: 60.5 ± 0.4, 20.6 ± 0.4
COCCC(Cl)CF → COCC/C=C\F.Cl: 62.2 ± 0.6, 19.5 ± 0.6
ClCCCc1ccc(Cl)cc1 → C=CCc1ccc(Cl)cc1.Cl: 62.3 ± 0.8, 20.1 ± 0.8
CC#CCCCCl → C=CCC#CC.Cl: 62.6 ± 0.5, 20.1 ± 0.5
FC(F)CCCCl → C=CCC(F)F.Cl: 62.6 ± 0.5, 19.1 ± 0.5
Fc1ccc(CCCCl)cc1 → C=CCc1ccc(F)cc1.Cl: 62.7 ± 0.8, 20.1 ± 0.8
FC(F)(F)CCC(Cl)Br → Cl.FC(F)(F)C/C=C\Br: 62.7 ± 0.6, 17.6 ± 0.6
C[Si](C)(C)C(Cl)CCCl → C=CC(Cl)[Si](C)(C)C.Cl: 63.3 ± 0.6, 19.4 ± 0.6
N#CCC(Cl)CCCl → Cl.N#C/C=C/CCCl: 63.4 ± 0.6, 18.6 ± 0.6
COCCC(Cl)S(C)(=O)=O → COC/C=C/S(C)(=O)=O.Cl: 64.9 ± 0.7, 18.5 ± 0.7
FC(Cl)CCCl → C=CC(F)Cl.Cl: 65.4 ± 0.4, 20.8 ± 0.4
COC(=O)C(Cl)CCCl → C=CC(Cl)C(=O)OC.Cl: 66.7 ± 0.6, 21.1 ± 0.6
OCCCC(Cl)C(F)(F)F → Cl.OCC/C=C\C(F)(F)F: 68.2 ± 0.7, 19.4 ± 0.7
OCCC(Cl)C(F)(F)F → Cl.OC/C=C/C(F)(F)F: 69.0 ± 0.6, 18.4 ± 0.6
C#CCCC(Cl)C(F)F → C#CCCC=C(F)F.Cl: 76.0 ± 0.6, 22.7 ± 0.6
COCCCCl → C1CCOC1.Cl: 77.0 ± 0.4, 1.7 ± 0.4